Computed reactions and their energies (gas phase, electronic energies; products apart; ±1.7 kJ/mol)

Start: C/C=C/C(C)SNC

| product | reaction energy (kJ/mol) | kind |
|---|---|---|
| C/C=C/C(C)=S.CN | +31 | loss of methylamine |

Start: C=C(C)C(=O)/C(C=O)=C/C

| product | reaction energy (kJ/mol) | kind |
|---|---|---|
| C=C/C(=C\O)C(=O)C(=C)C | +19 | [1,5] hydrogen shift |
| CC=C=COCC(C)=C=O | +158 | [3,3] sigmatropic shift |
| C=C1COC/C(=C\C)C1=O | +11 |  |
| CC1=C(C=O)C(=O)C1(C)C | -2 |  |